Computed reactions, easiest found (gas phase, no zero-point energy; products apart; from a machine-learned potential, ±3 kJ/mol)

reaction, barrier, reaction energy (kJ/mol)
CC(CCC=O)P(C)(C)=O >> CC1CC=COP1(C)(C)O  159  86
CC(CCC=O)P(C)(C)=O >> CC(CCC=O)=P(C)(C)O  263  178
CC(CCC=O)P(C)(C)=O >> C=CC=O.CC=P(C)(C)O  284  262
CC(CCC=O)P(C)(C)=O >> CC1CC2COP1(C)(C)O2  284  88
CC(CCC=O)P(C)(C)=O >> CP1(C)(O)CC1CCC=O  293  250